Calculated reactions (electronic energies, gas phase; closed-shell steps only; machine-learned potential, ±0.02 eV)

# CC/C(C)=C(\C)N=N

| product | barrier (eV) | kind |
|---|---|---|
| CCC1(C)NN=C1C | 1.71 | ring closure (ring of 4) |
| C=C(CC)/C(C)=N\N | 1.95 | [1,5] hydrogen shift |

---

# C=NCC/C(=C\C)N(C)N

| product | barrier (eV) | kind |
|---|---|---|
| C/N=C1/CCN(CN)C1C | 2.84 |  |

---

# C=CC1C=C1N=C

| product | barrier (eV) | kind |
|---|---|---|
| C1=CC=CCCN=1 | 0.76 | [3,3] sigmatropic shift |
| C=C=CC=C=NC | 1.72 |  |
| C=CC1=CC/1=N/C | 2.57 | [1,5] hydrogen shift |